[1,2] shift of a group, calculated barrier and reaction energy (gas phase, no zero-point energy; closed-shell steps only)

(barrier, reaction energy; kcal/mol)
C=C(C)N(OP)C(=C)N → C=C(C)N([PH2]=O)C(=C)N: 22 ± 2, -64 ± 1
O=C1CNOC(=S)C1 → O=C1CC(=S)[NH+]([O-])C1: 29 ± 1, 24 ± 1
S=C1BOC1 → [S+]#C[BH-]1CO1: 32 ± 1, 28 ± 1
C=C1CC(C)(C)C1SN → C=C1[CH-][S+](N)C(C)(C)C1: 45 ± 1, 15 ± 1
NC(CF)SNS → NC(CF)[NH+]([S-])S: 49 ± 1, 15 ± 1
C=CC(O/C=C/CF)[N+](=O)[O-] → C=CC(O/C=C/CF)ON=O: 49 ± 1, -1 ± 1
CC(F)(ON)C(=O)O → CC(F)([NH2+][O-])C(=O)O: 57 ± 2, 22 ± 1
C=C=C(F)P(C)C(C)(C)NC → C=C=C=P(C)(F)C(C)(C)NC: 63 ± 1, -13 ± 1
C=CC(CF)O/C=C\[N+](=O)[O-] → C=CC(CF)O/C=C\ON=O: 67 ± 1, 2 ± 1
CO[C@@H](P)[C@H](C)Cl → CO[PH2]=CC(C)Cl: 68 ± 1, 5 ± 1
C=CC(O/C=C/[N+](=O)[O-])C(F)F → C=CC(O/C=C/ON=O)C(F)F: 74 ± 2, 6 ± 1
C/C=N\OC → C/C=[N+](/C)[O-]: 75 ± 1, 0 ± 1